Computed reactions and barriers (gas phase, electronic energies; products apart; ±0.7 kcal/mol)

CC1=C(N)[C:1]([NH2:2])([NH2:3])N=CC1>>CC1=C(N)[C:1](=[NH:3])N=CC1.[NH3:2]
broken C1-N2, N3-H4; formed N2-H4
Ea = 52.5 kcal/mol, ΔE 4.5 kcal/mol

CC1=[C:1](N)[C:2](N)([NH2:3])N=CC1>>C/C(C/C=N\[C:2](N)=[NH:3])=[CH:1]\N
broken C1-C2, N3-H4; formed C1-H4
Ea = 83.0 kcal/mol, ΔE 9.2 kcal/mol

C[C:1]1=C([NH2:2])C(N)(N)[N:3]=[CH:4]C1>>C[C@:1]12C[C@H:4]1[NH:3]C(N)(N)C2=[NH:2]
broken N2-H5; formed C1-C4, N3-H5
Ea = 86.3 kcal/mol, ΔE 15.5 kcal/mol


C/N=[C:1]1/C=C[CH:2]2C[N:3]2[NH:4]1>>CN=[C:1]=C/C=[CH:2]\C[N:3]=[NH:4]
broken C1-N4, C2-N3
Ea = 29.3 kcal/mol, ΔE 15.8 kcal/mol

C/N=C1/[CH:1]=C[CH:2]2C[N:3]2[NH:4]1>>C/N=C1/[CH2:1]C=[CH:2]C[N:3]=[N:4]1
broken C2-N3, N4-H5; formed C1-H5
Ea = 46.2 kcal/mol, ΔE -3.5 kcal/mol